Isomers, calculated energies in kcal/mol (gas phase, no zero-point energy; best shapes found; from a machine-learned potential, ±0.6 kcal/mol)

isomer,energy
CC[C@@H](N)[C@@H](CN)OP,0.0
CCC(N)[C-](C[NH3+])OP,65.5
CCC([NH3+])[C-](CN)OP,65.5

isomer,energy
CC(=O)OC/C=N/SS,0.0
CC1(SS)OCC=NO1,38.4
C=CN(OC(C)=O)SS,39.3
CC(=O)ON1C(C)S1=S,47.6

isomer,energy
CC1(N=C=O)CS1,0.0
CC(=S)CN=C=O,1.4
CC(=O)CSC#N,3.6
C=C(C)SN=C=O,10.6
CC1(OC#N)CS1,25.8
C=C(CS)OC#N,29.5

isomer,energy
COC(C)C1=NC/C1=N/CO,0.0
CO/C(C)=C1/NC/C1=N/CO,5.8
C=NC(=C=NCO)C(C)OC,10.7